Calculated reactions and barriers (electronic energies, gas phase; products apart; ±0.6 kcal/mol)

CC(C)(F)[C@@H]1C[C@H:1]([OH:2])[O:3]1>>CC(C)(F)C(C[CH:1]=[O:2])[OH:3]
broken C1–O3, O2–H4; formed O3–H4
Ea = 45.4 kcal/mol, energy change -7.8 kcal/mol

CC(C)(F)[C@@H:1]1[CH2:2][C@H:3](O)[O:4]1>>CC(C)(F)[CH:1]=[O:4].O[CH:3]=[CH2:2]
broken C1–C2, C3–O4
Ea = 62.3 kcal/mol, energy change +17.2 kcal/mol

CC(C)(F)[C@H]1O[C@@H:2]([OH:3])[CH2:1]1>>CC(C)(F)C(O[CH:2]=[O:3])[CH3:1]
broken C1–C2, O3–H4; formed C1–H4
Ea = 82.8 kcal/mol, energy change -19.9 kcal/mol